[1,3] hydrogen shift, calculated (electronic energies, gas phase; closed-shell steps only)

barrier in kcal/mol
COCC(S)(N(C)C)N(C)O | COCC([S-])(N(C)O)[NH+](C)C | 29.5 ± 0.8
C=N[C@@H](SC)[C@H](C)NCS | C=N[C@@H](SC)[C@H](C)[NH2+]C[S-] | 29.8 ± 0.7
CC(=O)[C@@]1(N)N[C@@]1(Br)C(O)=S | CC(=O)[C@@]1(N)N[C@@]1(Br)C(=O)S | 30.9 ± 0.8
CCSC/N=C(/C)C(=O)S | CCSC/N=C(/C)C(O)=S | 31.5 ± 0.7
O/C=N/C1CS1 | O=CNC1CS1 | 38.0 ± 0.4
CC(C)O/N=C/O | CC(C)ONC=O | 40.8 ± 0.5
NC(=C=C1CN1)SS | N=C(/C=C1\CN1)SS | 42.3 ± 0.6
NC(=S)C1(O)NO1 | N=C(S)C1(O)NO1 | 43.9 ± 0.5
NC(=O)CCCN1CP1 | N=C(O)CCCN1CP1 | 45.7 ± 0.6
NC(=O)C1COO1 | N=C(O)C1COO1 | 48.8 ± 0.5
CC(C)(N)C(=N)C/N=C/N | CC(C)(N)C(=N)CNC=N | 52.1 ± 0.7
C=C(Cl)NO | C/C(Cl)=N/O | 54.3 ± 0.3
CN/C=C/C(NC)=C(/C)S | C/N=C(\C=C\NC)C(C)S | 54.5 ± 0.7
CCC(=S)C(C)CN | C/C=C(/S)C(C)CN | 56.6 ± 0.6
N=CC(=N)CC(=N)O | N=C/C(N)=C\C(=N)O | 61.5 ± 0.6
CS(=O)(=O)C1COO1 | C=S(=O)(O)C1COO1 | 63.5 ± 0.6
C/N=C1\C=C[SiH2]C1Cl | CNC1=C(Cl)[SiH2]C=C1 | 63.8 ± 0.6
C/C([O-])=C\C(=O)CF | CC(=O)C/C([O-])=C/F | 64.0 ± 0.6
C=C(N)[C@@H]1[C@@H](O)N1CCl | CC(=N)[C@@H]1[C@@H](O)N1CCl | 66.5 ± 0.6
CCC(C)=C=C(/C=C/O)OC | C=C(/C=C(\C=C\O)OC)CC | 67.6 ± 0.5
C/C([O-])=C\C(=O)CF | CC(O)=C=C([O-])CF | 67.9 ± 0.6
C/C([O-])=C\C(=O)CF | C=C([O-])CC(=O)CF | 68.2 ± 0.6
C/C=C(\N)C1CCC1 | CCC(=N)C1CCC1 | 69.4 ± 0.6
NCP1C[C@@H](S)C(=O)[C@@H]1O | NCP1CC(S)=C(O)C1O | 72.4 ± 0.7
NCP1C[C@@H](S)C(=O)[C@@H]1O | NCP1CC(S)C(O)=C1O | 84.3 ± 0.7